Computed barriers and reaction energies (gas phase, electronic energies; reactants and products apart)

CC1=C([BH2-][O+:1](C)[CH:2]2B[CH2:3]2)OC1 → B1[CH:2]=[CH:3]1.CC1=C([BH2-][OH+:1]C)OC1 (fragmentation): broken O1–C2, C3–H4; formed O1–H4; activation energy 51 ± 1 kcal/mol, ΔE = -3 ± 1 kcal/mol

* * *

B1N[C@@H]2C[C@]12[NH2:1].N=C(Cl)O[C:3]#[N:2] → N=C(Cl)O[C:3]([NH:1][C@@]12BN[C@@H]1C2)=[NH:2] (addition): broken N1–H4; formed N1–C3, H4–N2; activation energy 35 ± 1 kcal/mol, ΔE = -37 ± 1 kcal/mol

* * *

C[C@@H](O)[C:1]1=C[C@@H:2]1N=[O:3] → CC(O)[c:1]1c[cH:2]n[o:3]1 ([1,3] shift of a group): broken C1–C2; formed C1–O3; activation energy 25 ± 2 kcal/mol, ΔE = -74 ± 1 kcal/mol

C[C@@H:1](O)C1=[CH:2][C@@H]1[N:3]=[O:4] → C[C:1](O)=C1[C@@H]2[C@@H:2]1[N:3]2[OH:4] (rearrangement): broken C1–H5; formed C2–N3, O4–H5; activation energy 46 ± 1 kcal/mol, ΔE = 11 ± 1 kcal/mol

C[C@@H](O)C1=C[C@@H:1]1N=[O:2] → CC(O)C1=C[C:1]/1=N/[OH:2] ([1,3] hydrogen shift): broken C1–H3; formed O2–H3; activation energy 69 ± 1 kcal/mol, ΔE = -7 ± 1 kcal/mol

O=N[C@H]1C=C1[C@@H:2]([CH3:1])[OH:3] → O=NC1C=C1[CH:2]=[CH2:1].[OH2:3] (loss of water): broken C1–H4, C2–O3; formed O3–H4; activation energy 70 ± 1 kcal/mol, ΔE = 10 ± 1 kcal/mol

C[C@@H]([OH:1])[C:2]1=[CH:3][C@@H]1N=O → C[C@H]1[O:1][C@:2]12[C@@H](N=O)[CH2:3]2 (rearrangement): broken O1–H4; formed O1–C2, C3–H4; activation energy 75 ± 1 kcal/mol, ΔE = 0 ± 1 kcal/mol